Calculated reactions, lowest barriers found (gas phase, no zero-point energy; reactants and products apart; closed-shell steps only; machine-learned potential)

CCO/N=C1\CCC1C

| product | barrier (kcal/mol) | reaction energy (kcal/mol) |
|---|---|---|
| C=C.C[C@@H]1CC[C@@H]1N=O | 63.3 ± 0.6 | 35.8 ± 0.6 |
| C=C.C[C@@H]1CC[C@H]1N=O | 63.5 ± 0.6 | 34.8 ± 0.6 |
| CC.CC1CC=C1N=O | 82.1 ± 0.7 | 33.5 ± 2.1 |

---

CC(C)N1CCCC1F

| product | barrier (kcal/mol) | reaction energy (kcal/mol) |
|---|---|---|
| CC(C)N1C=CCC1.F | 35.3 ± 0.6 | 17.3 ± 0.6 |
| C=CC.FC1CCCN1 | 74.4 ± 0.6 | 20.8 ± 0.6 |
| CC(C)N1CCC(F)C1 | 76.6 ± 0.6 | 8.0 ± 0.6 |
| CC(C)/N=C/CCCF | 89.7 ± 2.1 | 11.6 ± 0.6 |

---

CCSNC1(Cl)N=COCO1

| product | barrier (kcal/mol) | reaction energy (kcal/mol) |
|---|---|---|
| C=O.CCSN/C(Cl)=N/C=O | 29.8 ± 0.8 | 17.4 ± 0.8 |
| C#N.C=O.CCSNC(=O)Cl | 56.1 ± 0.8 | 18.4 ± 0.8 |
| CC=S.NC1(Cl)N=COCO1 | 65.7 ± 0.8 | 12.6 ± 0.8 |
| C=C.SNC1(Cl)N=COCO1 | 81.6 ± 0.8 | 30.2 ± 0.8 |

---

CSSCS.NC(N)=C(F)Cl

| product | barrier (kcal/mol) | reaction energy (kcal/mol) |
|---|---|---|
| CSSCSC(N)(N)C(F)Cl | 12.2 ± 0.8 | -22.6 ± 0.8 |

---

C/C=C/C(=C=N)/C(O)=C/O

| product | barrier (kcal/mol) | reaction energy (kcal/mol) |
|---|---|---|
| C/C=C/C1=C(O)C(O)C1=N | 26.4 ± 0.7 | -7.3 ± 0.7 |
| C/C=C/C(C#N)=C(\O)CO | 33.9 ± 0.7 | -29.0 ± 0.7 |
| C/C=C/C1(/C(O)=C/O)C=N1 | 60.1 ± 0.7 | 16.9 ± 0.7 |
| C/C=C/[C@@H]1C(=N)[C@@H](O)C1=O | 63.5 ± 0.7 | -5.8 ± 0.7 |

---

C=C=NSCBr.CC1(O)CNO1

| product | barrier (kcal/mol) | reaction energy (kcal/mol) |
|---|---|---|
| CC([O-])(O)CNCC#[N+]SCBr | 26.9 ± 0.8 | 6.4 ± 2.2 |
| C/C(=N/SCBr)OC1(C)CNO1 | 38.0 ± 0.9 | -33.1 ± 0.8 |